[R]c1c[nH]c(=O)nc1N ([1,3] hydrogen shift): computed barriers for 29 substituents R (gas phase, electronic energies; closed-shell steps only; lowest routes found)

R = fluoromethyl: Nc1nc(=O)[nH]cc1CF → N=C1N=C([O-])[NH+]=CC1CF

R,barrier / kJ/mol,reaction energy / kJ/mol
chloromethyl,346 ± 3,179 ± 3
methylthio,343 ± 3,179 ± 3
isopropenyl,341 ± 3,178 ± 3
vinyl,350 ± 3,189 ± 3
dihydroxyboryl,335 ± 3,181 ± 3
benzyl,345 ± 4,175 ± 4
ethyl,342 ± 3,174 ± 3
methoxymethyl,357 ± 3,179 ± 3
propargyl,340 ± 3,174 ± 3
4-pyridyl,343 ± 4,189 ± 4
dimethylphosphino,327 ± 3,170 ± 3
isopropyl,344 ± 3,170 ± 3
carboxymethyl,349 ± 4,167 ± 4
2-oxopropyl,369 ± 4,159 ± 4
cyclopropyl,346 ± 3,181 ± 3
4-chlorophenyl,346 ± 4,187 ± 4
acetyl,346 ± 3,203 ± 3
methoxycarbonyl,359 ± 4,219 ± 4
fluoromethyl,353 ± 3,180 ± 3
2-hydroxyethyl,359 ± 3,166 ± 3
2-thienyl,347 ± 4,192 ± 4
H,333 ± 2,176 ± 2
4-methoxyphenyl,349 ± 5,185 ± 5
tert-butyl,330 ± 4,157 ± 4
bromo,346 ± 3,178 ± 3
trimethylsilyl,305 ± 4,150 ± 4
silyl,314 ± 3,170 ± 3
cyanomethyl,338 ± 3,174 ± 3
methyl,342 ± 3,178 ± 3